Calculated reactions, lowest barriers found (gas phase, electronic energies; reactants and products apart; closed-shell steps only; from a machine-learned potential)

Reactions of N#C[C@H]1SCO[C@H]1Br
- N=C=CC(Br)OC=S: Ea = 72.0 ± 0.6 kcal/mol, ΔE = 26.3 ± 0.6 kcal/mol
- C=[O+][C@@H](Br)[C@H]([S-])C#N: Ea = 76.2 ± 2.1 kcal/mol, ΔE = 73.9 ± 2.1 kcal/mol
- N#C/C(=C/Br)SCO: Ea = 76.6 ± 0.6 kcal/mol, ΔE = 7.5 ± 0.6 kcal/mol

* * *

Reactions of C=CN(O)/C(F)=N\F
- OC/C=N/C(F)=N\F: Ea = 44.7 ± 2.1 kcal/mol, ΔE = -39.5 ± 0.6 kcal/mol

* * *

Reactions of C=COC(OC)ONC
- CNOC(CC=O)OC: Ea = 53.3 ± 0.6 kcal/mol, ΔE = -10.1 ± 0.6 kcal/mol
- C=COC(O)OC.C=N: Ea = 60.4 ± 0.6 kcal/mol, ΔE = -18.6 ± 0.6 kcal/mol

* * *

Reactions of CC1(C)OCCCN=C1Br
- CC(C)(Br)C1=NCCCO1: Ea = 59.0 ± 0.7 kcal/mol, ΔE = -15.7 ± 0.7 kcal/mol
- C=COC(C)(C)C(Br)N=C: Ea = 67.6 ± 0.7 kcal/mol, ΔE = 18.6 ± 0.7 kcal/mol
- C=C(C)/C(Br)=N\CCCO: Ea = 67.7 ± 0.7 kcal/mol, ΔE = 10.2 ± 0.7 kcal/mol
- C=CC/N=C(/Br)C(C)(C)O: Ea = 73.5 ± 0.7 kcal/mol, ΔE = 12.8 ± 0.7 kcal/mol
- CC(C)=C(Br)/N=C\CCO: Ea = 76.7 ± 0.7 kcal/mol, ΔE = 10.0 ± 0.7 kcal/mol
- C.CC1=C(Br)N=CCCO1: Ea = 80.7 ± 0.7 kcal/mol, ΔE = 19.9 ± 0.7 kcal/mol
- CC1(C)C(Br)N1CCC=O: Ea = 82.5 ± 2.1 kcal/mol, ΔE = 14.1 ± 0.7 kcal/mol
- CC1COC(C)(C)C(Br)=N1: Ea = 91.9 ± 0.7 kcal/mol, ΔE = -8.8 ± 0.7 kcal/mol

* * *

Reactions of C=C=C=CC=O
- C#CC=C.[C-]#[O+]: Ea = 41.8 ± 0.3 kcal/mol, ΔE = -4.3 ± 0.3 kcal/mol
- C=C=C1C=CO1: Ea = 46.1 ± 0.4 kcal/mol, ΔE = 23.4 ± 0.3 kcal/mol
- O/C=C\C1=C=C1: Ea = 73.8 ± 0.3 kcal/mol, ΔE = 29.1 ± 0.3 kcal/mol
- C=C=C=C.[C-]#[O+]: Ea = 74.0 ± 2.0 kcal/mol, ΔE = 4.0 ± 0.2 kcal/mol

* * *

Reactions of CC1O[SiH2]1.O=C1NOC1S
- C[C@H]1O[Si@H]1NO[C@@H](S)C=O: Ea = 18.4 ± 0.7 kcal/mol, ΔE = -32.5 ± 0.7 kcal/mol
- C[C@H]1NC(=O)[C@H](S)O[SiH2]O1: Ea = 27.4 ± 2.1 kcal/mol, ΔE = -134.1 ± 0.7 kcal/mol

* * *

Reactions of CCCC(N)(N)CN
- CCCC(=N)CN.N: Ea = 54.3 ± 0.6 kcal/mol, ΔE = 13.0 ± 0.6 kcal/mol
- CCC/C(N)=C/N.N: Ea = 79.9 ± 0.7 kcal/mol, ΔE = 11.8 ± 0.6 kcal/mol
- CCC.N=C(N)CN: Ea = 88.7 ± 0.6 kcal/mol, ΔE = 7.6 ± 0.6 kcal/mol
- CCCC(=N)N.CN: Ea = 94.3 ± 0.6 kcal/mol, ΔE = 10.5 ± 0.6 kcal/mol
- CCC(N)(CN)CN: Ea = 106.2 ± 0.6 kcal/mol, ΔE = 3.6 ± 0.6 kcal/mol

* * *

Reactions of NC(=O)C(=O)CC(=O)O
- NC1(O)OC(=O)CC1=O: Ea = 36.4 ± 0.6 kcal/mol, ΔE = 13.6 ± 0.6 kcal/mol
- NC(=O)C(=O)C=C(O)O: Ea = 38.9 ± 0.6 kcal/mol, ΔE = 4.1 ± 0.6 kcal/mol
- N=C(O)C(=O)CC(=O)O: Ea = 50.8 ± 0.6 kcal/mol, ΔE = 13.9 ± 0.6 kcal/mol
- O=C1CC(O)(O)NC1=O: Ea = 60.5 ± 0.6 kcal/mol, ΔE = 14.3 ± 0.7 kcal/mol
- N=C1OC(O)(O)CC1=O: Ea = 60.5 ± 0.6 kcal/mol, ΔE = 24.4 ± 0.7 kcal/mol
- [NH2+]=C1OC(O)(O)C=C1[O-]: Ea = 61.2 ± 0.6 kcal/mol, ΔE = 37.0 ± 0.6 kcal/mol
- O.O=C1CC(=O)C(=O)N1: Ea = 65.5 ± 0.6 kcal/mol, ΔE = 12.7 ± 0.6 kcal/mol
- NC(=O)/C(O)=C/C(=O)O: Ea = 67.5 ± 0.6 kcal/mol, ΔE = -3.2 ± 0.6 kcal/mol
- CC(=O)C(N)=O.O=C=O: Ea = 74.9 ± 0.6 kcal/mol, ΔE = -7.9 ± 0.6 kcal/mol

* * *

Reactions of CC1=C(S)C1(O)F
- C/C([C]S)=C(/O)F: Ea = 26.7 ± 0.5 kcal/mol, ΔE = 5.0 ± 0.5 kcal/mol
- CC1=C(S)C1=O.F: Ea = 28.4 ± 0.5 kcal/mol, ΔE = 0.2 ± 0.5 kcal/mol
- C/C=C(\S)C(=O)F: Ea = 36.6 ± 0.5 kcal/mol, ΔE = -45.9 ± 0.5 kcal/mol
- CC1=C(F)C1=S.O: Ea = 44.5 ± 0.5 kcal/mol, ΔE = 16.3 ± 0.5 kcal/mol
- CC1(F)C(O)=C1S: Ea = 45.2 ± 0.7 kcal/mol, ΔE = 6.8 ± 0.5 kcal/mol

* * *

Reactions of C=C=NC(=O)CC(C)(F)CN
- CC#N.CC(F)(C=C=O)CN: Ea = 51.1 ± 0.8 kcal/mol, ΔE = 4.3 ± 0.8 kcal/mol
- C=C(F)CN.C=C=NC(=C)O: Ea = 70.7 ± 0.8 kcal/mol, ΔE = 44.0 ± 0.8 kcal/mol
- C=C1CC(F)(CN)CC(O)=N1: Ea = 84.5 ± 0.8 kcal/mol, ΔE = -25.1 ± 0.8 kcal/mol

* * *

Reactions of C=NC1=CCN1.CC#CC(C)O
- C=C=C(CNC1=CCN1)C(C)O: Ea = 27.7 ± 0.8 kcal/mol, ΔE = -21.8 ± 0.8 kcal/mol

* * *

Reactions of CC#CC#CC#N
- [C-]#[N+]C#CC#CC: Ea = 65.5 ± 0.5 kcal/mol, ΔE = 28.6 ± 0.5 kcal/mol
- N#CC#CC1=CC1: Ea = 74.8 ± 0.5 kcal/mol, ΔE = 25.2 ± 0.5 kcal/mol